Calculated reactions and barriers (electronic energies, gas phase; reactants and products apart; closed-shell steps only; machine-learned potential)

reactant: C[C:2]1(C#[CH:1])CCN[CH2:3][S:4]1
product: C[C:2](=C=[CH2:1])CCN[CH:3]=[S:4]
bonds: broken C2–S4, C3–H5; formed C1–H5
barrier: 43.5 ± 0.6 kcal/mol
reaction energy: -3.4 ± 0.7 kcal/mol

reactant: C#CC1(C)CC[NH:1][CH2:2][S:3]1
product: C#CC(C)(CC[N:1]=[CH2:2])[SH:3]
bonds: broken N1–H4, C2–S3; formed S3–H4
barrier: 48.3 ± 0.6 kcal/mol
reaction energy: 19.1 ± 0.6 kcal/mol

reactant: C[C:2]1(C#[CH:1])CCNC[S:3]1
product: C[C:2]1=C=[CH:1][S:3]CNCC1
bonds: broken C2–S3; formed C1–S3
barrier: 65.6 ± 2.1 kcal/mol
reaction energy: 3.7 ± 0.6 kcal/mol

reactant: COCC[CH:1]([NH2:2])[NH2:3]
product: COCC[CH:1]=[NH:2].[NH3:3]
bonds: broken C1–N3, N2–H4; formed N3–H4
barrier: 55.1 ± 0.5 kcal/mol
reaction energy: 13.4 ± 0.5 kcal/mol

reactant: COC[CH2:1][CH:2](N)[NH2:3]
product: COC/[CH:1]=[CH:2]/N.[NH3:3]
bonds: broken C1–H4, C2–N3; formed N3–H4
barrier: 68.9 ± 0.5 kcal/mol
reaction energy: 15.3 ± 0.5 kcal/mol

reactant: C[O:1][CH2:2][CH2:3]C(N)N
product: C[OH:1].NC(N)[CH:3]=[CH2:2]
bonds: broken O1–C2, C3–H4; formed O1–H4
barrier: 71.9 ± 0.5 kcal/mol
reaction energy: 18.1 ± 0.5 kcal/mol

reactant: COC[CH2:1][CH:2](N)[NH2:3]
product: COC/[CH:1]=[CH:2]\N.[NH3:3]
bonds: broken C1–H4, C2–N3; formed N3–H4
barrier: 75.5 ± 0.5 kcal/mol
reaction energy: 14.0 ± 0.5 kcal/mol

reactant: N[CH:3](N)CC[O:2][CH3:1]
product: N[C:3]1(N)CC[O:2]1.[CH4:1]
bonds: broken C1–O2, C3–H4; formed C1–H4, O2–C3
barrier: 90.1 ± 0.5 kcal/mol
reaction energy: 6.8 ± 0.5 kcal/mol

reactant: COC[CH2:1][CH:2](N)[NH2:3]
product: COC[CH3:1].N[CH:2]=[NH:3]
bonds: broken C1–C2, N3–H4; formed C1–H4
barrier: 92.3 ± 0.6 kcal/mol
reaction energy: 9.6 ± 0.5 kcal/mol

reactant: C1C[CH2:5]C(=[CH2:4])N1.C[C@H]1[P:1]2C[C@@:2]12[OH:3]
product: C1C[CH:5]=C([CH3:4])N1.CC1[PH:1]C[C:2]1=[O:3]
bonds: broken P1–C2, O3–H6, C5–H7; formed P1–H7, H6–C4
barrier: 12.1 ± 0.8 kcal/mol
reaction energy: -22.3 ± 0.9 kcal/mol